Easiest reactions found, calculated (gas phase, electronic energies; products apart)

**FP1NC2CC1=NO2**
- [O-]/N=C1\CC=[NH+]P1F: barrier 8.5 ± 0.6 kcal/mol; ΔE = -3.1 ± 0.6 kcal/mol
- N#CCC=O.N=PF: barrier 16.4 ± 0.6 kcal/mol; ΔE = -52.2 ± 0.6 kcal/mol
- O/N=C1\CC=NP1F: barrier 58.8 ± 0.6 kcal/mol; ΔE = -35.4 ± 0.6 kcal/mol

**CNN1COC(Br)=C1O**
- C=N.OC1=NCOC1Br: barrier 30.2 ± 0.7 kcal/mol; ΔE = -26.9 ± 0.6 kcal/mol
- CN[NH+]1COC(Br)=C1[O-]: barrier 49.7 ± 0.6 kcal/mol; ΔE = +17.5 ± 0.6 kcal/mol

**CC(C)(C)C(C)(O)OCN**
- CC(=O)C(C)(C)C.NCO: barrier 42.6 ± 0.7 kcal/mol; ΔE = +8.9 ± 0.7 kcal/mol
- C=C(OCN)C(C)(C)C.O: barrier 63.7 ± 0.7 kcal/mol; ΔE = +16.0 ± 0.7 kcal/mol
- C=O.CC(C)(C)C(C)(N)O: barrier 78.0 ± 0.7 kcal/mol; ΔE = +17.7 ± 0.7 kcal/mol
- C.CC(C)(C)C(=O)OCN: barrier 80.2 ± 0.7 kcal/mol; ΔE = -6.1 ± 0.7 kcal/mol
- CC(=O)OCN.CC(C)C: barrier 83.2 ± 0.7 kcal/mol; ΔE = -4.6 ± 0.7 kcal/mol
- C.CC1(C)[C@H](N)O[C@@]1(C)O: barrier 104.4 ± 2.1 kcal/mol; ΔE = +11.7 ± 0.7 kcal/mol